Isomers, calculated energies in kJ/mol (gas phase, no zero-point energy; best shapes found; machine-learned potential, ±2 kJ/mol)

| isomer | energy |
|---|---|
| CC[C@H]1C(=O)N[C@@H]1NC | 0 |
| CCC(=C=O)C(N)NC | 78 |
| CCC1=C(O)N(C)C1N | 117 |
| CCC1=C(O)NC1NC | 127 |

| isomer | energy |
|---|---|
| FC1=NCC=NC1 | 0 |
| NC1C=CN=C1F | 32 |
| NC1C=NC(F)=C1 | 41 |
| FC1=CNCC=N1 | 48 |
| FC1=NC[C@H]2N[C@@H]12 | 71 |
| C=N/C(F)=C\C=N | 77 |
| FC1=NCC=[NH+][CH-]1 | 97 |
| F[C@]12NC[C@@H]3[C@H]1N32 | 163 |